Computed barriers for different R in [R]NC(=S)N[Si](C)(C)C (gas phase, no zero-point energy; products apart; lowest routes found; ±0.03 eV)

R = fluoro: C[Si](C)(C)NC(=S)NF → C[Si](C)(C)N=C=S.NF

R,barrier / eV,reaction energy / eV
fluoromethyl,2.20,0.32
fluoro,2.26,0.38
trifluoromethyl,2.35,0.15
H,2.12,0.32
4-aminophenyl,2.24,0.49
phenyl,2.21,0.39